Calculated reactions (electronic energies, gas phase; relative to separate molecules)

{
 "reactant": "C=CC(=C)C.C=CC/C=C\\C=O",
 "reactions_kcal_mol": [
  {
   "product": "C=CC[C@H]1C=CO[C@@](C)(C=C)C1",
   "barrier": 33,
   "error": 2,
   "type": "[4+2] cycloaddition"
  },
  {
   "product": "C=CC(/C=C\\C=O)C/C(C)=C\\C",
   "barrier": 38,
   "error": 2,
   "type": "addition"
  }
 ]
}

* * *

{
 "reactant": "C=CC(=C)C.CN(C)/C=C/C=O",
 "reactions_kcal_mol": [
  {
   "product": "CC1=CC[C@H](N(C)C)[C@@H](C=O)C1",
   "barrier": 28,
   "error": 1,
   "type": "[4+2] cycloaddition"
  }
 ]
}

* * *

{
 "reactant": "C=CC(=C)C.O=C/C=C/C(=O)O",
 "reactions_kcal_mol": [
  {
   "product": "CC1=CC[C@H](C=O)[C@@H](C(=O)O)C1",
   "barrier": 16,
   "error": 1,
   "type": "[4+2] cycloaddition"
  }
 ]
}

* * *

{
 "reactant": "C=CC(=C)C.CC(=O)O/C=C/C=O",
 "reactions_kcal_mol": [
  {
   "product": "CC(=O)O[C@H]1CC(C)=CC[C@@H]1C=O",
   "barrier": 19,
   "error": 1,
   "type": "[4+2] cycloaddition"
  },
  {
   "product": "C=CC(C)(C)OC(=C)O/C=C/C=O",
   "barrier": 46,
   "error": 1,
   "type": "addition"
  },
  {
   "product": "C=CC(=C)CC(/C=C\\O)OC(C)=O",
   "barrier": 50,
   "error": 1,
   "type": "addition"
  }
 ]
}

* * *

{
 "reactant": "C=CC(=C)C.NC/C=C\\C=O",
 "reactions_kcal_mol": [
  {
   "product": "CC1=CC[C@H](CN)[C@H](C=O)C1",
   "barrier": 21,
   "error": 1,
   "type": "[4+2] cycloaddition"
  },
  {
   "product": "CC1=CCC(/C=C\\CN)OC1",
   "barrier": 29,
   "error": 1,
   "type": "[4+2] cycloaddition"
  },
  {
   "product": "C=CC(C)(C)C(C=O)/C=C/N",
   "barrier": 32,
   "error": 1,
   "type": "addition"
  }
 ]
}

* * *

{
 "reactant": "C=CC(=C)C.NC/C=C/C=O",
 "reactions_kcal_mol": [
  {
   "product": "CC1=CC[C@H](C=O)[C@@H](CN)C1",
   "barrier": 19,
   "error": 1,
   "type": "[4+2] cycloaddition"
  }
 ]
}